Calculated reactions (gas phase, no zero-point energy; reactants and products apart; machine-learned potential, ±0.6 kcal/mol)

C[NH:1]CSS.O=CC1=[PH:4]2[C:2]1=[N:3]2>>C[NH+:1](CSS)[PH:4]/C(=C\[O-])[C:2]#[N:3]
broken C2–P4, N3–P4; formed N1–P4
ΔE = -70.5 kcal/mol, barrier 3.8 kcal/mol

* * *

C1CC([SH:1])SN1.N[C:2]1([NH:3][OH:4])C[CH2:5]1>>C1CC([SH:1])SN1.N[C:2]1=[N:3][CH2:5]C1.[OH2:4]
broken S1–H6, C2–C5, N3–O4, N3–H7; formed S1–H7, H6–O4, N3–C5
ΔE = -31.0 kcal/mol, barrier 37.2 kcal/mol

* * *

O=C1OC2=C[NH:1][C:2]12F>>O=C1OC(C=[NH:1])=[C:2]1F
broken N1–C2
ΔE = -38.0 kcal/mol, barrier 23.9 kcal/mol

O=[C:1]1[O:2][C:3]2=CN[C:4]12F>>O=[C:1]=[C:4](F)NC=[C:3]=[O:2]
broken C1–O2, C3–C4
ΔE = -25.9 kcal/mol, barrier 24.0 kcal/mol

O=C1O[C:1]2=[CH:2][NH:3]C12F>>O=C1O[C@:1]23[C@]1(F)[N:3]2[CH2:2]3
broken N3–H4; formed C1–N3, C2–H4
ΔE = 4.2 kcal/mol, barrier 55.6 kcal/mol

* * *

CN(C=C=O)[CH:1]([NH2:2])[F:3]>>CN(C=C=O)[CH:1]=[NH:2].[FH:3]
broken C1–F3, N2–H4; formed F3–H4
ΔE = 11.7 kcal/mol, barrier 29.0 kcal/mol

NC(F)N(C=[C:2]=O)[CH3:1]>>NC(F)[N+](/C=[CH:2]/[O-])=[CH2:1]
broken C1–H3; formed C2–H3
ΔE = 19.9 kcal/mol, barrier 38.4 kcal/mol

CN(C(F)[NH2:3])[CH:1]=[C:2]=O>>CN1C(F)[NH:3][C:2](=O)[CH2:1]1
broken N3–H4; formed C1–H4, C2–N3
ΔE = -37.2 kcal/mol, barrier 53.5 kcal/mol

C[N:1](C=[C:2]=O)[CH:3](F)[NH2:4]>>C/[N:1]=C\[CH:2]=O.F[CH:3]=[NH:4]
broken N1–C3, N4–H5; formed C2–H5
ΔE = 16.8 kcal/mol, barrier 60.9 kcal/mol